Isomers, calculated energies in kJ/mol (gas phase, electronic energies; best shapes found; ±3 kJ/mol)

isomer,energy
ClC1=NCC2=CC=NNC21,0
ClC1=NCC2=C1NNC=C2,19
N=N/C=C\C1=CC(Cl)=NC1,54
ClC1=NC[C@@H]2C=CN=N[C@@H]12,72